Calculated start, saddle point and product (gas phase, electronic energies; ±0.03 eV)

NC(Cl)(OCF)P(O)CO → Cl.N=C(OCF)P(O)CO (loss of hydrogen chloride)

Start (Å)
N 0.8 -1.0 1.3
C 0.7 0.0 0.4
Cl 1.7 -0.3 -1.2
O 1.3 1.1 1.0
C 1.0 2.4 0.5
F 1.9 2.7 -0.5
P -1.1 0.2 -0.0
O -1.1 1.0 -1.4
C -1.4 -1.5 -0.7
O -1.4 -2.6 0.3
H 0.5 -1.9 1.0
H 1.8 -1.1 1.7
H 0.0 2.5 0.1
H 1.2 3.1 1.4
H -0.3 0.7 -2.0
H -2.3 -1.5 -1.3
H -0.6 -1.8 -1.4
H -2.1 -2.4 0.9

Saddle point (Å), 0.86 eV above the start
N 1.1 -1.1 0.9
C 0.4 0.1 0.8
Cl 2.4 -0.8 -1.5
O 1.2 1.1 1.1
C 0.7 2.4 0.9
F 1.2 2.9 -0.3
P -1.2 0.3 -0.1
O -0.5 0.9 -1.4
C -1.4 -1.5 -0.6
O -1.5 -2.4 0.5
H 0.5 -1.9 0.7
H 2.0 -1.0 0.1
H -0.4 2.5 0.8
H 1.1 3.0 1.7
H 0.3 0.5 -1.7
H -2.3 -1.6 -1.3
H -0.5 -1.8 -1.2
H -2.4 -2.3 0.9

Product (Å), 0.39 eV from the start
N 0.9 -1.1 1.4
C 0.4 -0.0 1.0
Cl 2.3 -0.6 -1.8
O 1.1 1.1 1.3
C 0.8 2.4 0.8
F 1.4 2.5 -0.4
P -1.2 0.2 0.1
O -0.8 1.0 -1.3
C -1.3 -1.5 -0.6
O -1.6 -2.5 0.4
H 0.3 -1.9 1.1
H 2.3 -0.8 -0.5
H -0.3 2.5 0.7
H 1.2 3.1 1.5
H 0.0 0.8 -1.7
H -2.0 -1.5 -1.4
H -0.3 -1.8 -1.1
H -2.5 -2.3 0.7

Changing bonds at start, saddle and product (Å; atoms numbered as listed): N1–H12 1.01, 1.18, 2.35; C2–Cl3 1.93, 3.13, 3.38; Cl3–H12 3.00, 1.69, 1.29


C=C=C/C(=C\C(=C)O)SC → C=C1C=C(SC)C=C(O)C1 (ring closure (ring of 6))

Start (Å)
C 1.2 1.3 2.1
C 0.2 1.0 1.3
C -0.8 0.7 0.5
C -0.7 -0.1 -0.7
C -0.2 -1.4 -0.8
C 0.1 -2.3 0.2
C 1.1 -2.1 1.1
O -0.5 -3.5 0.2
S -1.4 0.6 -2.2
C -0.6 2.3 -2.1
H 1.5 0.7 2.9
H 1.8 2.2 1.9
H -1.7 1.1 0.7
H -0.3 -1.8 -1.8
H 1.7 -1.2 1.1
H 1.3 -2.9 1.8
H -1.4 -3.4 -0.3
H -0.9 2.8 -1.2
H -1.0 2.8 -3.0
H 0.4 2.2 -2.2

Saddle point (Å), 0.57 eV above the start
C 1.2 0.8 2.4
C 0.5 0.4 1.4
C -0.3 0.7 0.3
C -0.5 -0.1 -0.9
C -0.3 -1.4 -1.0
C 0.2 -2.2 0.1
C 1.2 -1.7 0.9
O -0.4 -3.4 0.4
S -1.3 0.7 -2.3
C -1.0 2.5 -2.0
H 1.3 0.1 3.3
H 1.7 1.7 2.4
H -0.9 1.5 0.4
H -0.8 -1.9 -1.8
H 1.9 -1.1 0.4
H 1.4 -2.3 1.8
H -1.3 -3.5 -0.0
H -1.6 2.9 -1.2
H -1.2 2.9 -2.9
H 0.1 2.6 -1.7

Product (Å), -1.91 eV from the start
C 1.0 0.6 2.4
C 0.7 -0.0 1.3
C 0.1 0.7 0.1
C -0.5 0.1 -0.9
C -0.6 -1.4 -0.9
C 0.1 -2.1 0.0
C 0.9 -1.5 1.1
O 0.1 -3.5 0.1
S -1.3 0.8 -2.2
C -1.1 2.5 -1.9
H 1.4 0.1 3.2
H 0.9 1.7 2.5
H 0.1 1.8 0.2
H -1.2 -1.9 -1.6
H 2.0 -1.6 0.7
H 0.8 -2.0 2.0
H -0.4 -3.8 -0.6
H -1.5 2.9 -1.0
H -1.5 3.0 -2.8
H 0.0 2.8 -1.9

Bond lengths, start to saddle to product (Å; atoms in order): C2–C7 3.23, 2.24, 1.51


N#CC=[OH+] → [C-]#[N+]C=[OH+] ([1,2] shift of a group)

Start (Å)
C -0.1 0.3 -0.1
O -0.2 0.7 1.1
C 0.5 -1.0 -0.4
N 0.9 -2.0 -0.7
H -0.5 0.9 -1.0
H -0.6 1.6 1.2

Saddle point (Å), 2.21 eV above the start
C -0.1 0.1 -0.1
O 0.3 0.6 0.9
C -0.6 -1.5 -0.1
N 0.5 -1.3 -0.5
H -0.5 0.7 -0.9
H 0.2 1.6 1.0

Product (Å), 0.39 eV from the start
C -0.1 0.2 -0.1
O 0.5 0.7 0.9
C -0.7 -2.2 -0.2
N -0.4 -1.1 -0.1
H -0.3 0.8 -1.0
H 0.7 1.7 0.8

Changing bonds at start, saddle and product (Å; atoms numbered as listed): C1–C3 1.41, 1.65, 2.51; C1–N4 2.57, 1.57, 1.31